Easiest reactions found, calculated (gas phase, electronic energies; products apart)

Reactions of C=NB1CC1([SiH3])CNOO
→ C=NB1CC([SiH3])=CNO1.O: ΔE = -4.42 ± 0.03 eV, barrier 0.75 ± 0.09 eV